Retro-[2+2] cycloaddition: 10 computed examples (gas phase, no zero-point energy; products apart; closed-shell steps only; machine-learned potential, ±0.6 kcal/mol)

(reaction energy; kcal/mol)
CN(C)[C@H]1O[C@@](C)(F)S1>>CC(=O)F.CN(C)C=S  -13.4
CN1O[C@H]2OC[C@H]21>>C=O.CN1C=CO1  17.6
C[C@H]1NC[C@@H]1Cl>>C/C=C\Cl.C=N  16.3
C=C1COC1(F)ON>>C=C=C.NOC(=O)F  3.7
C[C@H]1O[C@](C)(CBr)[C@@H]1C>>C/C=C/C.CC(=O)CBr  8.9
C#C[C@H]1CO[C@@]1(C)C(=O)[SiH3]>>C#C/C=C(/C)C(=O)[SiH3].C=O  10.0
C=C1COC1(F)ON>>C=C=C(F)ON.C=O  41.1
CNO[C@]1(C)CC[C@H]1C>>C/C=C(\C)ONC.C=C  24.1
CN1CCB1O>>C=C.CN=BO  36.9
C=C1CO[C@]1(C)[C@@H](CC)ON>>C=C=C.CCC(ON)C(C)=O  13.0